Computed reactions and barriers (gas phase, no zero-point energy; relative to separate molecules; from a machine-learned potential, ±3 kJ/mol)

reactant: COC1C(=[O:4])[CH2:3]1.C[C:1](CF)=[S:2]
product: CO[C@@H]1C([O:4][C@:1](C)(CF)[SH:2])=[CH:3]1
bonds: broken C3-H5; formed C1-O4, S2-H5
barrier: 126 kJ/mol
reaction energy: 5 kJ/mol

reactant: COC1C(=[O:4])[CH2:3]1.C[C:1](CF)=[S:2]
product: CO[C@@H]1C([O:4][S:2][C@H:1](C)CF)=[CH:3]1
bonds: broken C3-H5; formed C1-H5, S2-O4
barrier: 190 kJ/mol
reaction energy: 45 kJ/mol